Calculated relative energies of isomers, eV (gas phase, electronic energies; best shapes found; ±0.02 eV)

CC1(Cl)CC(=S)C1=O < C/C(Cl)=C(\O)C=C=S < C[C@]1(Cl)[C@H]2C(=S)[C@]21O < C[C@]1(Cl)C2=C(S)[C@]21O
0.00, 0.35, 1.01, 2.32